Retro-[2+2] cycloaddition, calculated (gas phase, no zero-point energy; products apart; closed-shell steps only; machine-learned potential)

barrier, reaction energy in eV
N#CC1SCN1O | C=NO.N#CC=S | 1.66 ± 0.09 | 0.55 ± 0.02
O=C=C1COC1Cl | C=O.O=C=C=CCl | 1.98 ± 0.02 | 0.85 ± 0.02
CO[C@@H](C)[C@@]1(OC)C[C@H](C)O1 | C=CC.COC(=O)C(C)OC | 2.34 ± 0.02 | -0.16 ± 0.02
CC1CN(CCl)C1=O | C=CC.O=C=NCCl | 2.46 ± 0.02 | 0.80 ± 0.02
O=C1OC[C@@]12CC[C@@H]2S | C=O.O=C=C1CCC1S | 2.68 ± 0.03 | 1.77 ± 0.03
CC(C)C1(C)CCS1 | C=C.CC(=S)C(C)C | 3.06 ± 0.02 | 1.10 ± 0.03